Ring closure (ring of 6), calculated barrier and reaction energy (gas phase, no zero-point energy; closed-shell steps only; from a machine-learned potential)

barrier, reaction energy in kcal/mol
- C=C/C=C(\C=O)CCl → ClCC1=COCC=C1: 23.3 ± 0.6, -1.4 ± 0.6
- C=C/C=C(/C=O)S(C)=O → C[S+]1OCC=C/C1=C\[O-]: 24.2 ± 0.6, +10.7 ± 0.6
- C=C/C=C(\C=C)C(=O)Cl → O=C(Cl)C1=CCCC=C1: 28.0 ± 0.6, -21.3 ± 0.6
- C=C/C=C(/C(=O)N(C)C)c1cccs1 → CN(C)C(=O)C1=C2SC=CC2CC=C1: 34.9 ± 1.0, -3.1 ± 1.0
- C=C/C=C(\CF)C(=O)CN → NCC1=C(CF)C=CCO1: 69.3 ± 2.1, +0.9 ± 0.7
- C=C/C=C(\C(=O)C(C)=O)c1ccncc1 → CC(=O)C1=C(c2ccncc2)C=CCO1: 23.5 ± 1.1, -3.1 ± 1.1
- C=C/C=C(\C=O)CC(C)=O → CC(=O)CC1=COCC=C1: 26.2 ± 0.4, +0.3 ± 0.4
- C=C/C=C(/CC#N)C(=O)O → N#CCC1=C(O)OCC=C1: 32.3 ± 0.7, +13.6 ± 0.7
- C=C/C=C(/NC(C)=O)C(=O)F → CC(=O)NC1=C(F)OCC=C1: 36.1 ± 0.8, +16.1 ± 0.8
- C=C/C=C(\C=O)C(F)(F)F → FC(F)(F)C1=COCC=C1: 21.0 ± 0.7, -4.2 ± 0.7
- C=C/C=C(\C=O)CCO → OCCC1=COCC=C1: 27.3 ± 0.4, +0.4 ± 0.4
- C=C/C=C(\C=C)C(=O)[SiH3] → O=C([SiH3])C1=CCCC=C1: 46.7 ± 2.1, -21.9 ± 0.6
- C=C/C=C(\C(=O)OC)C(C)C → COC1=C(C(C)C)C=CCO1: 33.6 ± 0.5, +15.9 ± 0.5
- C=C/C=C(/C(=O)O)C(=O)C=C → C=CC1=C(C(=O)O)C=CCO1: 20.3 ± 0.4, -6.2 ± 0.5
- C=C/C=C(/C=O)C(=O)OC → COC1=C(C=O)C=CCO1: 27.8 ± 0.4, +9.8 ± 0.4
- C=C/C=C(/B(O)O)C(=O)CF → OB(O)C1=C(CF)OCC=C1: 28.1 ± 0.8, -1.7 ± 0.8
- C=C/C=C(/B(O)O)C(=O)OC → COC1=C(B(O)O)C=CCO1: 31.7 ± 0.8, +13.3 ± 0.8
- C=C/C=C\C(=O)C1CO1 → C1=CCOC(C2CO2)=C1: 23.5 ± 0.4, -0.2 ± 0.4
- C=C/C=C(\C=O)C(=O)OC(F)(F)F → O=C(OC(F)(F)F)C1=COCC=C1: 18.4 ± 0.9, -5.9 ± 0.9
- C=C/C=C(/C(=O)CC=C)[N+](=O)[O-] → C=CCC(=O)C1=[N+]([O-])OCC=C1: 52.2 ± 2.2, -0.9 ± 0.8
- C#C/C(C=O)=C/C=C → C#CC1=COCC=C1: 21.8 ± 0.3, -2.2 ± 0.3
- C=C/C=C(/Cl)C(=O)Cc1ccccc1 → ClC1=C(Cc2ccccc2)OCC=C1: 23.9 ± 1.0, -0.8 ± 1.0
- C=C/C=C(/C(=C)C)C(=O)SC → C=C(C)C1=C(SC)OCC=C1: 30.0 ± 0.8, +9.2 ± 0.8
- C=C/C=C(/N)C(=O)Cl → NC1=C(Cl)OCC=C1: 33.3 ± 0.6, +9.5 ± 0.6
- C=C/C=C\C(=O)CC → CCC1=CC=CCO1: 24.3 ± 0.3, -0.2 ± 0.3